[R]C(O)=CC(=O)Cc1ccco1 ([1,5] hydrogen shift): computed barriers for 5 substituents R (electronic energies, gas phase; lowest routes found)

R = mercapto: O=C(/C=C(\O)S)Cc1ccco1 → O=C(S)/C=C(\O)Cc1ccco1

barrier, kJ/mol
O=C(/C=C(\O)S)Cc1ccco1 → O=C(S)/C=C(\O)Cc1ccco1: 9 ± 4
O=C(/C=C(\O)[N+](=O)[O-])Cc1ccco1 → O=C(/C=C(\O)Cc1ccco1)[N+](=O)[O-]: 17 ± 4
C#CC/C(O)=C/C(=O)Cc1ccco1 → C#CCC(=O)/C=C(\O)Cc1ccco1: 17 ± 2
O=C(/C=C\O)Cc1ccco1 → O=C/C=C(\O)Cc1ccco1: 19 ± 2
CC(C)/C(O)=C/C(=O)Cc1ccco1 → CC(C)C(=O)/C=C(\O)Cc1ccco1: 17 ± 2